Computed reactant, transition state and product (gas phase, no zero-point energy; ±0.6 kcal/mol)

CC1CCC(=O)C1=C=S → CC1CCC2=C1C(=S)O2 (ring closure (ring of 4))

Start (Å)
C 1.1 1.5 0.9
C 0.1 0.3 0.7
C -1.2 0.7 -0.0
C -1.7 -0.6 -0.6
C -0.4 -1.4 -1.0
O -0.3 -2.3 -1.8
C 0.7 -0.8 -0.2
C 1.9 -1.2 -0.3
S 3.4 -1.7 -0.5
H 1.3 1.9 -0.1
H 0.6 2.3 1.5
H 2.0 1.2 1.4
H -0.1 -0.1 1.7
H -1.0 1.4 -0.8
H -1.9 1.1 0.7
H -2.4 -0.5 -1.5
H -2.2 -1.2 0.1

Saddle point (Å), 42.8 kcal/mol above the start
C 1.0 1.7 0.8
C 0.2 0.4 0.8
C -1.2 0.6 0.1
C -1.6 -0.7 -0.7
C -0.3 -1.3 -0.9
O 0.3 -2.3 -1.5
C 0.7 -0.7 -0.1
C 1.6 -1.7 -0.6
S 3.0 -2.4 -0.5
H 1.1 2.1 -0.3
H 0.5 2.5 1.3
H 2.0 1.5 1.2
H 0.1 0.1 1.8
H -1.2 1.4 -0.6
H -2.0 0.8 0.9
H -2.2 -0.5 -1.6
H -2.3 -1.4 -0.1

Product (Å), +41.5 kcal/mol from the start
C 1.0 1.7 0.7
C 0.2 0.4 0.7
C -1.2 0.6 0.2
C -1.6 -0.7 -0.7
C -0.3 -1.2 -0.9
O 0.4 -2.3 -1.4
C 0.7 -0.7 -0.2
C 1.5 -1.8 -0.6
S 3.0 -2.5 -0.5
H 1.1 2.1 -0.3
H 0.5 2.5 1.3
H 2.0 1.6 1.2
H 0.1 0.1 1.8
H -1.2 1.5 -0.5
H -2.0 0.8 0.9
H -2.2 -0.4 -1.6
H -2.3 -1.4 -0.1

Changing bonds at start, saddle and product (Å; atoms numbered as listed): O6-C8 2.94, 1.68, 1.47


C=NN1CNCC1C → C=CCNC/N=N/C

Start (Å)
C -2.2 0.5 1.4
N -1.1 1.1 1.2
N -0.3 0.8 0.1
C 1.1 1.4 0.2
N 1.6 1.0 -1.1
C 1.0 -0.3 -1.4
C -0.2 -0.5 -0.5
C -0.1 -1.6 0.5
H -2.8 0.8 2.2
H -2.5 -0.3 0.7
H 1.7 0.9 0.9
H 1.1 2.4 0.3
H 1.2 1.7 -1.8
H 0.8 -0.4 -2.4
H 1.8 -1.1 -1.1
H -1.1 -0.6 -1.1
H -0.9 -1.8 1.1
H 0.1 -2.6 -0.1
H 0.8 -1.5 1.1

Saddle point (Å), 47.0 kcal/mol above the start
C -1.7 -0.0 1.6
N -0.6 0.8 1.4
N -0.5 1.1 0.2
C 0.8 1.8 -0.1
N 1.5 1.1 -1.2
C 1.4 -0.3 -1.0
C -0.1 -0.7 -0.8
C -0.5 -1.8 0.0
H -1.9 -0.2 2.7
H -2.5 0.0 1.0
H 1.4 1.7 0.8
H 0.6 2.8 -0.3
H 1.1 1.4 -2.0
H 1.8 -0.8 -1.8
H 1.9 -0.6 -0.1
H -0.7 -0.5 -1.6
H -1.1 -1.1 1.1
H -1.3 -2.4 -0.3
H 0.3 -2.3 0.6

Product (Å), +13.1 kcal/mol from the start
C -2.0 0.3 1.8
N -0.7 0.7 1.5
N -0.6 1.3 0.4
C 0.8 1.7 0.1
N 1.3 1.1 -1.2
C 1.5 -0.3 -1.2
C 0.2 -1.2 -1.2
C -0.0 -2.2 -0.4
H -2.3 0.7 2.8
H -2.7 0.6 1.1
H 1.5 1.4 0.9
H 0.7 2.8 -0.1
H 0.7 1.4 -1.9
H 2.1 -0.6 -2.0
H 2.0 -0.6 -0.3
H -0.5 -1.0 -2.0
H -1.9 -0.8 1.9
H -0.9 -2.8 -0.5
H 0.6 -2.4 0.4

Bond lengths, start to saddle to product (Å; atoms in order): N3-C7 1.47, 2.07, 3.05; C8-H17 1.09, 1.38, 3.28; C1-H17 2.60, 1.35, 1.09